Calculated relative energies of isomers, kcal/mol (gas phase, electronic energies; best shapes found; ±0.8 kcal/mol)

isomer,energy
CN(C)C1=NNC(=S)C(F)C1,0
CN(C)C1=NN=C(S)C(F)C1,13
CN(C)C1(F)CC=C(S)N=N1,26
CN(C)C1=C[C@H](F)[C@@H](S)N=N1,29
CN(C)C1=C[C@H](F)[C@]2(S)NN12,38
CN(C)[C@]12C[C@@]1(F)[C@@H](S)N=N2,41
CN(C)[C@H]1N=N[C@]2(S)[C@H]1[C@H]2F,42

isomer,energy
C/C(C#N)=C\N=C=S,0
C/C(C#N)=C/N=C=S,1
CC1(C#N)C=NC1=S,30

isomer,energy
C=C(CC(=O)CPS)C(C)=N,0
C=C(/C=C(/[O-])CPS)C(C)=[NH2+],35
CC1=C2COC(CPS)(C2)N1,49

isomer,energy
NCCC1=CCC(O)C1,0
C/C(=C\CC=O)CCN,8
C=C(CCN)CCC=O,9
C/C=C(\CC=O)CCN,9
O[C@H]1CC[C@@]2(CCN2)C1,10
NCC[C@]12CC[C@H](C1)O2,16